Calculated reaction path (electronic energies, gas phase; machine-learned potential, ±3 kJ/mol)

C[C@]1([C@H](N)CO)CC=CO1 → C=C(C/C=C\O)C(N)CO

Start (Å)
C 1.55 -0.73 0.52
C 0.37 -0.16 -0.23
C -0.99 -0.38 0.45
N -2.00 0.32 -0.34
C -1.01 0.04 1.92
O -0.44 -1.01 2.70
C 0.36 -0.64 -1.70
C 0.86 0.58 -2.43
C 0.93 1.60 -1.58
O 0.57 1.30 -0.29
H 1.43 -1.80 0.67
H 2.45 -0.54 -0.06
H 1.65 -0.26 1.50
H -1.20 -1.45 0.41
H -2.91 0.19 0.06
H -1.80 1.32 -0.33
H -2.05 0.20 2.21
H -0.47 0.98 2.05
H -0.42 -0.72 3.61
H -0.64 -0.91 -2.02
H 1.01 -1.50 -1.82
H 1.10 0.63 -3.48
H 1.22 2.62 -1.74

Saddle point (Å), 240 kJ/mol above the start
C 1.48 -0.50 0.45
C 0.29 -0.59 -0.28
C -1.05 -0.66 0.39
N -1.96 0.27 -0.27
C -1.02 -0.47 1.90
O -0.42 -1.62 2.50
C 0.30 -0.48 -1.76
C 0.97 0.80 -2.18
C 1.00 1.86 -1.34
O 0.49 1.84 -0.13
H 1.47 -0.88 1.47
H 2.40 -0.64 -0.11
H 1.28 0.71 0.49
H -1.40 -1.68 0.20
H -2.88 0.23 0.16
H -1.58 1.20 -0.19
H -2.05 -0.36 2.25
H -0.47 0.44 2.15
H -0.45 -1.51 3.46
H -0.70 -0.60 -2.17
H 0.93 -1.31 -2.12
H 1.46 0.85 -3.14
H 1.48 2.79 -1.67

Product (Å), +65 kJ/mol from the start
C 1.52 -0.82 0.59
C 0.43 -0.66 -0.16
C -0.98 -0.67 0.40
N -1.73 0.43 -0.20
C -1.06 -0.66 1.92
O -0.59 -1.91 2.42
C 0.54 -0.51 -1.66
C 0.73 0.89 -2.20
C 0.89 2.04 -1.54
O 0.91 2.23 -0.19
H 1.47 -0.97 1.66
H 2.50 -0.84 0.13
H 1.05 1.38 0.24
H -1.45 -1.60 0.06
H -2.70 0.41 0.11
H -1.34 1.33 0.05
H -2.11 -0.51 2.20
H -0.47 0.17 2.32
H -0.78 -1.94 3.36
H -0.36 -0.92 -2.12
H 1.37 -1.12 -2.01
H 0.74 0.97 -3.27
H 0.99 2.97 -2.07

Changing bonds at start, saddle and product (Å; atoms numbered as listed): C1–H13 1.09, 1.23, 2.28; C2–O10 1.47, 2.44, 2.94; O10–H13 2.61, 1.51, 0.97